Easiest reactions found, calculated (electronic energies, gas phase; products apart; closed-shell steps only; machine-learned potential)

Reactant: COC(=O)/C=C(/O)Cc1ccc(C(F)(F)F)cc1
Product: COC(=O)C=C=O.Cc1ccc(C(F)(F)F)cc1
Reaction energy: 17 ± 1 kcal/mol
Barrier: 88 ± 1 kcal/mol

Reactant: CCC(N)OC(C)(C)C
Product: CC(C)(C)O.CCC=N
Reaction energy: 14 ± 1 kcal/mol
Barrier: 52 ± 1 kcal/mol

Reactant: CCC(N)OC(C)(C)C
Product: C/C=C\N.CC(C)(C)O
Reaction energy: 16 ± 1 kcal/mol
Barrier: 58 ± 1 kcal/mol

Reactant: CCC(N)OC(C)(C)C
Product: C=C(C)C.CCC(N)O
Reaction energy: 17 ± 1 kcal/mol
Barrier: 66 ± 1 kcal/mol

Reactant: CCC(N)OC(C)(C)C
Product: C/C=C/OC(C)(C)C.N
Reaction energy: 19 ± 1 kcal/mol
Barrier: 79 ± 1 kcal/mol

Reactant: CCC(N)OC(C)(C)C
Product: CC(C)C.CCC(N)=O
Reaction energy: -10 ± 1 kcal/mol
Barrier: 88 ± 2 kcal/mol

Reactant: CCC(N)OC(C)(C)C
Product: CC.CC(C)(C)OC=N
Reaction energy: 12 ± 1 kcal/mol
Barrier: 106 ± 1 kcal/mol

Reactant: CCC(N)OC(C)(C)C
Product: CC(CN)OC(C)(C)C
Reaction energy: 5 ± 1 kcal/mol
Barrier: 120 ± 1 kcal/mol

Reactant: CS[C@H](C)[C@](C)(F)Cl
Product: C=C(F)C(C)SC.Cl
Reaction energy: 22 ± 1 kcal/mol
Barrier: 50 ± 1 kcal/mol

Reactant: CS[C@H](C)[C@](C)(F)Cl
Product: CS/C(C)=C(/C)F.Cl
Reaction energy: 21 ± 1 kcal/mol
Barrier: 55 ± 1 kcal/mol

Reactant: CS[C@H](C)[C@](C)(F)Cl
Product: C=C(Cl)C(C)SC.F
Reaction energy: 17 ± 1 kcal/mol
Barrier: 62 ± 1 kcal/mol

Reactant: CS[C@H](C)[C@](C)(F)Cl
Product: CS/C(C)=C(\C)Cl.F
Reaction energy: 14 ± 1 kcal/mol
Barrier: 65 ± 1 kcal/mol

Reactant: CCC(C)N1O/C1=C/N
Product: CCC(C)/N=C(\[O-])C=[NH2+]
Reaction energy: -52 ± 1 kcal/mol
Barrier: 11 ± 2 kcal/mol

Reactant: CCC(C)N1O/C1=C/N
Product: CC[C@H](C)/N=C1/O[C@H]1N
Reaction energy: -44 ± 1 kcal/mol
Barrier: 12 ± 2 kcal/mol

Reactant: CNCC1NN=C(C)[SiH2]1
Product: CN1C[C@H]2NN[C@]1(C)[SiH2]2
Reaction energy: 19 ± 1 kcal/mol
Barrier: 62 ± 1 kcal/mol

Reactant: CNCC1NN=C(C)[SiH2]1
Product: CNC.Cc1n[nH]c[siH]1
Reaction energy: 26 ± 1 kcal/mol
Barrier: 70 ± 2 kcal/mol

Reactant: C#CC/C=C(\O)C[Si](C)(C)C
Product: C#C.C=CC(=O)C[Si](C)(C)C
Reaction energy: 16 ± 1 kcal/mol
Barrier: 51 ± 1 kcal/mol

Reactant: C#CC/C=C(\O)C[Si](C)(C)C
Product: C=C1CC1/C(O)=C\[Si](C)(C)C
Reaction energy: 5 ± 1 kcal/mol
Barrier: 54 ± 1 kcal/mol

Reactant: C#CC/C=C(\O)C[Si](C)(C)C
Product: C=C=CCC(=O)C[Si](C)(C)C
Reaction energy: -12 ± 1 kcal/mol
Barrier: 66 ± 1 kcal/mol

Reactant: C#CC/C=C(\O)C[Si](C)(C)C
Product: C#CCC=C=C[Si](C)(C)C.O
Reaction energy: 28 ± 1 kcal/mol
Barrier: 79 ± 1 kcal/mol

Reactant: NCC/C(O)=C/C1CO1
Product: NCCC(=O)/C=C\CO
Reaction energy: -17 ± 1 kcal/mol
Barrier: 18 ± 1 kcal/mol

Reactant: CO/C([SiH3])=C(\C)C(C)C
Product: CC(C)C(C)(C)C(=O)[SiH3]
Reaction energy: -17 ± 1 kcal/mol
Barrier: 76 ± 2 kcal/mol